Calculated reactions, lowest barriers found (gas phase, electronic energies; reactants and products apart; closed-shell steps only; machine-learned potential)

CCC(=N)C1C=NOC(C)=C1
- C#N.CCC(=N)/C=C\C(C)=O: ΔE = -12.9 ± 0.8 kcal/mol, Ea = 29.8 ± 0.8 kcal/mol
- CC1=CC=CNO1.CCC#N: ΔE = 18.0 ± 0.8 kcal/mol, Ea = 47.6 ± 0.8 kcal/mol
- CC1C=CC=NO1.CCC#N: ΔE = 9.6 ± 0.8 kcal/mol, Ea = 51.5 ± 0.8 kcal/mol
- CCC(=N)C1=CC2(C)ON2C1: ΔE = 10.0 ± 0.8 kcal/mol, Ea = 73.5 ± 0.8 kcal/mol
- CC1=CCC=NO1.CCC#N: ΔE = 6.0 ± 0.8 kcal/mol, Ea = 90.9 ± 0.8 kcal/mol
CNNC=N.PCN1CC1Cl
- CNN[C@H](N)PCN1C[C@H]1Cl: ΔE = -8.8 ± 0.8 kcal/mol, Ea = 39.4 ± 0.8 kcal/mol
ClC1(Br)CCNC1
- Br.ClC1=CCNC1: ΔE = 19.4 ± 0.5 kcal/mol, Ea = 47.2 ± 0.5 kcal/mol
- BrC1=CCNC1.Cl: ΔE = 17.9 ± 0.5 kcal/mol, Ea = 52.4 ± 0.5 kcal/mol
- BrC1=CNCC1.Cl: ΔE = 14.7 ± 0.5 kcal/mol, Ea = 55.4 ± 0.5 kcal/mol
- Cl[C@H]1CCN[C@H]1Br: ΔE = -5.7 ± 0.5 kcal/mol, Ea = 60.5 ± 0.5 kcal/mol
- Cl[C@H]1CNC[C@H]1Br: ΔE = 0.3 ± 0.5 kcal/mol, Ea = 67.2 ± 0.5 kcal/mol
- C=NCC(=C)Br.Cl: ΔE = 30.8 ± 0.5 kcal/mol, Ea = 75.2 ± 0.5 kcal/mol
- C=NCCC(Cl)Br: ΔE = 12.6 ± 0.5 kcal/mol, Ea = 106.5 ± 0.5 kcal/mol
C[C@]1(CN)N[C@]1(C)CCN
- C/C(=C/CN)C(C)(N)CN: ΔE = -4.0 ± 0.7 kcal/mol, Ea = 72.8 ± 0.7 kcal/mol
- C/C(CN)=N/C(C)CCN: ΔE = -7.5 ± 0.7 kcal/mol, Ea = 75.5 ± 0.7 kcal/mol
- C/C(=C/N)C(C)(N)CCN: ΔE = -13.3 ± 0.7 kcal/mol, Ea = 76.8 ± 0.7 kcal/mol
- C/C(CN)=N\C(C)CCN: ΔE = -10.4 ± 0.7 kcal/mol, Ea = 77.2 ± 0.7 kcal/mol
- CC1=NC1(C)CCN.CN: ΔE = 25.9 ± 0.7 kcal/mol, Ea = 104.1 ± 0.7 kcal/mol
C/C=C1/CC(=S)OCS1
- C/C=C1/CC(=O)SCS1: ΔE = -15.2 ± 0.6 kcal/mol, Ea = 51.3 ± 0.6 kcal/mol
- C=C[C@]12C[C@@]1(S)OCS2: ΔE = 24.6 ± 0.6 kcal/mol, Ea = 51.4 ± 0.6 kcal/mol
- C/C=C(/CC=S)SC=O: ΔE = 7.3 ± 0.6 kcal/mol, Ea = 67.7 ± 0.6 kcal/mol
- C/C=C1/C=C([S-])OC[SH+]1: ΔE = 53.8 ± 0.6 kcal/mol, Ea = 67.9 ± 0.6 kcal/mol
- C/C=C(/C=C=S)SCO: ΔE = 21.7 ± 0.7 kcal/mol, Ea = 75.7 ± 0.6 kcal/mol
- C/C=C/CC(=S)OC=S: ΔE = 13.7 ± 0.6 kcal/mol, Ea = 79.9 ± 2.1 kcal/mol
C=C(CCl)C(=C=S)CBr
- S=C1CC(CCl)=C1CBr: ΔE = -0.1 ± 0.6 kcal/mol, Ea = 29.8 ± 0.6 kcal/mol
- S=C(Cl)C(CBr)=C1CC1: ΔE = 11.8 ± 0.6 kcal/mol, Ea = 46.8 ± 0.6 kcal/mol
- S=C1C/C1=C(/CCl)CBr: ΔE = 21.9 ± 0.6 kcal/mol, Ea = 50.2 ± 2.1 kcal/mol
- C/C(CCl)=C1/C(=S)C1Br: ΔE = 21.9 ± 0.6 kcal/mol, Ea = 64.0 ± 0.6 kcal/mol
- S=C1[C@]2(CCl)C[C@@]12CBr: ΔE = 19.1 ± 0.7 kcal/mol, Ea = 66.2 ± 0.7 kcal/mol
CC1C=CN1N.N=C(O)SN
- CC1CC=[N+]1[NH-].NSC(N)=O: ΔE = -12.6 ± 0.8 kcal/mol, Ea = 6.4 ± 0.8 kcal/mol
- C[C@H]1[C@H](OC(=N)SN)CN1N: ΔE = -19.5 ± 0.8 kcal/mol, Ea = 50.5 ± 0.8 kcal/mol
C/C(F)=N/C1=CCCO1
- C[C@]1(F)N=C2OCC[C@H]21: ΔE = 18.0 ± 0.6 kcal/mol, Ea = 44.8 ± 0.6 kcal/mol
- C/C(F)=N/C(=O)C1CC1: ΔE = -4.8 ± 0.6 kcal/mol, Ea = 54.1 ± 0.6 kcal/mol
- C=C=NC1=CCCO1.F: ΔE = 28.9 ± 0.6 kcal/mol, Ea = 63.2 ± 0.6 kcal/mol
C=C=C1[Si@H](C)S[C@]1(CC)SC
- C=CC1=C(CC)S[SiH]1C.C=S: ΔE = 14.2 ± 0.8 kcal/mol, Ea = 37.3 ± 0.8 kcal/mol
- C=C=C(C(=S)CC)[SiH](C)SC: ΔE = -0.8 ± 0.8 kcal/mol, Ea = 38.4 ± 0.8 kcal/mol
- CC#C[SiH](C)S/C(=C\C)SC: ΔE = -2.0 ± 0.8 kcal/mol, Ea = 49.4 ± 0.8 kcal/mol
- C=C=C=[SiH]C.CCC(=S)SC: ΔE = 62.3 ± 0.8 kcal/mol, Ea = 61.6 ± 0.8 kcal/mol
SN1CCNS1
- [S-]NCCN=[SH+]: ΔE = 29.5 ± 2.0 kcal/mol, Ea = 33.1 ± 2.0 kcal/mol
- [S-]N1CCN[SH+]1: ΔE = 42.8 ± 0.4 kcal/mol, Ea = 43.5 ± 0.4 kcal/mol
O=C(F)/C(O)=N\CCC[SiH3]
- O=C(F)C(=O)NCCC[SiH3]: ΔE = -16.4 ± 0.7 kcal/mol, Ea = 40.6 ± 0.7 kcal/mol
- C=N/C(O)=C(/F)OCC[SiH3]: ΔE = 37.1 ± 0.7 kcal/mol, Ea = 78.8 ± 2.1 kcal/mol
- F.O=C=C(O)/N=C/CC[SiH3]: ΔE = 41.7 ± 0.7 kcal/mol, Ea = 79.0 ± 0.7 kcal/mol
FC1=C[C@H]2O[C@@H]12.[c-]1cccc[nH+]1
- O=C/C(F)=C\C=C1\C=CC=CN1: ΔE = -105.4 ± 0.8 kcal/mol, Ea = 8.5 ± 0.9 kcal/mol
- O=C/C=C(F)\C=C1\C=CC=CN1: ΔE = -113.0 ± 0.8 kcal/mol, Ea = 10.1 ± 0.8 kcal/mol